Computed reactions, easiest found (electronic energies, gas phase; reactants and products apart)

Reactions of O=CC=O.Oc1ccccc1

| product | barrier (eV) | reaction energy (eV) |
|---|---|---|
| O=C[C@H](O)[C@@H]1C=CC=CC1=O | 0.77 ± 0.02 | -0.14 ± 0.02 |
| O=C[C@H]1O[C@@H]2C=C[C@H]1C(O)=C2 | 1.42 ± 0.02 | 0.73 ± 0.02 |
| O=CCOC1C=CC=CC1=O | 2.28 ± 0.02 | 0.56 ± 0.02 |


Reactions of C=P.O=Cc1ccccc1

| product | barrier (eV) | reaction energy (eV) |
|---|---|---|
| O=CC1=C[C@H]2C=C[C@@H]1CP2 | 0.74 ± 0.03 | -0.43 ± 0.03 |
| O=C[C@@]12C=C[C@@H](C=C1)PC2 | 0.86 ± 0.03 | -0.13 ± 0.03 |
| C=PC1(C=O)C=CCC=C1 | 2.04 ± 0.03 | 0.44 ± 0.03 |


Reactions of C=P.O=CF

| product | barrier (eV) | reaction energy (eV) |
|---|---|---|
| O=CCPF | 1.51 ± 0.02 | -1.51 ± 0.02 |
| FC1CPO1 | 1.64 ± 0.02 | -0.87 ± 0.02 |
| C=POCF | 1.99 ± 0.02 | -0.79 ± 0.02 |
| O=CPCF | 2.06 ± 0.02 | -0.23 ± 0.02 |
| C=O.C=PF | 2.10 ± 0.02 | -0.38 ± 0.02 |
| FC1OCP1 | 2.45 ± 0.02 | 0.08 ± 0.02 |


Reactions of C=P.O=CS

| product | barrier (eV) | reaction energy (eV) |
|---|---|---|
| CPOC=S | 0.66 ± 0.02 | -1.41 ± 0.02 |
| PCOC=S | 1.29 ± 0.02 | -0.56 ± 0.02 |
| CPSC=O | 1.37 ± 0.02 | -1.74 ± 0.02 |
| SC1CPO1 | 1.56 ± 0.02 | -0.97 ± 0.02 |
| C=POCS | 1.82 ± 0.02 | -0.93 ± 0.02 |
| O=CSCP | 1.86 ± 0.02 | -1.12 ± 0.02 |


Reactions of C=P.C[Si](C)(C)C=O

| product | barrier (eV) | reaction energy (eV) |
|---|---|---|
| CP[Si](C)(C)C.[C-]#[O+] | 0.80 ± 0.02 | -1.75 ± 0.02 |
| C[Si](C)(C)C(=O)CP | 0.82 ± 0.02 | -1.45 ± 0.02 |
| C[Si](C)(C)CP.[C-]#[O+] | 0.88 ± 0.02 | -1.58 ± 0.02 |
| C[Si](C)(C)C1CPO1 | 1.32 ± 0.02 | -1.40 ± 0.02 |


Reactions of C=P.O=CC1CO1

| product | barrier (eV) | reaction energy (eV) |
|---|---|---|
| CPO/C=C1\CO1 | 1.41 ± 0.02 | -0.61 ± 0.02 |
| C=P[C@H](O)[C@@H]1CO1 | 1.52 ± 0.02 | -0.71 ± 0.02 |
| CPC(=O)C1CO1 | 1.95 ± 0.02 | -1.46 ± 0.02 |


Reactions of C=P.O=CCCl

| product | barrier (eV) | reaction energy (eV) |
|---|---|---|
| CPO/C=C/Cl | 1.00 ± 0.02 | -1.14 ± 0.02 |
| CPO/C=C\Cl | 1.06 ± 0.02 | -1.18 ± 0.02 |
| C=PC(O)CCl | 1.36 ± 0.02 | -0.80 ± 0.02 |
| ClCC1CPO1 | 1.45 ± 0.02 | -1.35 ± 0.02 |
| PCO/C=C/Cl | 1.49 ± 0.02 | -0.19 ± 0.02 |
| PCO/C=C\Cl | 1.49 ± 0.02 | -0.22 ± 0.02 |
| ClPCC1CO1 | 1.50 ± 0.02 | -1.06 ± 0.02 |
| ClCC1OCP1 | 1.77 ± 0.09 | -0.47 ± 0.02 |
| CPC(=O)CCl | 1.97 ± 0.02 | -1.39 ± 0.02 |
| C=COCPCl | 2.38 ± 0.09 | -1.10 ± 0.02 |


Reactions of C=P.COC(=O)C=O

| product | barrier (eV) | reaction energy (eV) |
|---|---|---|
| COPCC(=O)C=O | 1.44 ± 0.03 | -1.17 ± 0.02 |
| C=POCC(=O)OC | 1.65 ± 0.02 | -1.41 ± 0.02 |
| COC(=O)PCC=O | 1.90 ± 0.02 | -1.47 ± 0.02 |